Calculated reactions, lowest barriers found (electronic energies, gas phase; relative to separate molecules)

CC(=C=O)CF.c1ccoc1
* C[C@]1(CF)C(=O)[C@H]2C=CO[C@H]21, barrier 33.2 ± 0.8 kcal/mol, energy change -12.1 ± 0.8 kcal/mol  ([2+2] cycloaddition)
* C=C(CF)C(=O)C1C=COC1, barrier 43.6 ± 0.8 kcal/mol, energy change -9.2 ± 0.8 kcal/mol  (addition)
* CC(CF)C(=O)c1ccoc1, barrier 54.2 ± 0.8 kcal/mol, energy change -32.0 ± 0.8 kcal/mol  (addition)
* C/C(CF)=C(\O)c1ccoc1, barrier 54.8 ± 0.8 kcal/mol, energy change -20.8 ± 0.8 kcal/mol  (addition)
* O=C=C(CF)CC1C=CCO1, barrier 64.7 ± 0.8 kcal/mol, energy change -5.4 ± 0.8 kcal/mol  (addition)
* CC(=C=O)[C@H](F)[C@@H]1C=CCO1, barrier 67.5 ± 0.8 kcal/mol, energy change -6.2 ± 0.8 kcal/mol  (addition)
O=C=CCC(F)(F)F.c1ccoc1
* O=C1[C@H](CC(F)(F)F)[C@H]2C=C[C@@H]1O2, barrier 29.1 ± 1.0 kcal/mol, energy change -16.1 ± 0.9 kcal/mol  ([4+2] cycloaddition)
* O=C(/C=C\C(F)(F)F)C1CC=CO1, barrier 43.7 ± 0.9 kcal/mol, energy change -2.4 ± 0.9 kcal/mol  (addition)
* O=C(/C=C\C(F)(F)F)C1C=COC1, barrier 47.3 ± 0.9 kcal/mol, energy change -1.9 ± 0.9 kcal/mol  (addition)
* O=C(CCC(F)(F)F)c1ccoc1, barrier 49.7 ± 0.9 kcal/mol, energy change -34.0 ± 0.9 kcal/mol  (addition)
* O/C(=C\CC(F)(F)F)C1C=C=CO1, barrier 80.7 ± 0.9 kcal/mol, energy change 50.7 ± 0.9 kcal/mol  (addition)
* C=CC(=O)[C@H]1C=CO[C@H]1C(F)(F)F, barrier 86.5 ± 1.0 kcal/mol, energy change -3.7 ± 0.9 kcal/mol
NCC=C=O.c1ccoc1
* NC[C@H]1C(=O)[C@H]2C=C[C@@H]1O2, barrier 32.8 ± 0.8 kcal/mol, energy change -15.8 ± 0.7 kcal/mol  ([4+2] cycloaddition)
* N/C=C\C(=O)C1CC=CO1, barrier 40.7 ± 0.7 kcal/mol, energy change -27.2 ± 0.7 kcal/mol  (addition)
* N/C=C/C(=O)C1CC=CO1, barrier 42.7 ± 0.7 kcal/mol, energy change -22.1 ± 0.7 kcal/mol  (addition)
* N/C=C/C(=O)C1C=COC1, barrier 47.1 ± 0.7 kcal/mol, energy change -21.1 ± 0.7 kcal/mol  (addition)
* NCC(=C=O)C1C=CCO1, barrier 52.5 ± 0.7 kcal/mol, energy change -4.2 ± 0.7 kcal/mol  (addition)
* NCCC(=O)c1ccoc1, barrier 57.0 ± 0.7 kcal/mol, energy change -33.5 ± 0.7 kcal/mol  (addition)
* O=C=CCNC1C=COC1, barrier 66.6 ± 0.7 kcal/mol, energy change -0.2 ± 0.7 kcal/mol  (addition)
O=C=CCCF.c1ccoc1
* FCC/C=C1\O[C@H]2C=C[C@@H]1O2, barrier 20.7 ± 0.8 kcal/mol, energy change 0.9 ± 0.8 kcal/mol  ([4+2] cycloaddition)
* O=C(/C=C\CF)C1CC=CO1, barrier 40.3 ± 0.8 kcal/mol, energy change -10.7 ± 0.8 kcal/mol  (addition)
* FCCC#COC1C=COC1, barrier 50.7 ± 0.8 kcal/mol, energy change 30.2 ± 0.8 kcal/mol  (addition)
* O=C(CCCF)c1ccco1, barrier 52.5 ± 0.8 kcal/mol, energy change -32.4 ± 0.8 kcal/mol  (addition)
* O=C=C(CCF)C1C=CCO1, barrier 53.3 ± 0.8 kcal/mol, energy change -3.9 ± 0.8 kcal/mol  (addition)
CC(=C=O)[Si](C)(C)C.c1ccoc1
* C[C@]1([Si](C)(C)C)C(=O)[C@H]2C=C[C@@H]1O2, barrier 34.5 ± 0.9 kcal/mol, energy change -6.8 ± 0.9 kcal/mol  ([4+2] cycloaddition)
CC#CC(C)=C=O.c1ccoc1
* CC1=C=C(C)[C@H]2C=CO[C@H]2C1=O, barrier 30.8 ± 0.5 kcal/mol, energy change -6.1 ± 0.5 kcal/mol  ([4+2] cycloaddition)
* CC1=C=C(C)[C@H]2OC=C[C@H]2C1=O, barrier 31.8 ± 0.5 kcal/mol, energy change -8.9 ± 0.5 kcal/mol  ([4+2] cycloaddition)
* C=C=C(C(C)=C=O)C1CC=CO1, barrier 41.3 ± 0.5 kcal/mol, energy change -6.9 ± 0.5 kcal/mol  (addition)
O=C=CCC1CC1.c1ccoc1
* O=C1[C@H]2C=C[C@H](O2)[C@H]1CC1CC1, barrier 32.9 ± 0.5 kcal/mol, energy change -15.3 ± 0.5 kcal/mol  ([4+2] cycloaddition)
* O=C1[C@H](CC2CC2)[C@H]2C=C[C@@H]1O2, barrier 33.8 ± 0.5 kcal/mol, energy change -15.5 ± 0.5 kcal/mol  ([4+2] cycloaddition)
* O=C(/C=C/C1CC1)C1CC=CO1, barrier 43.7 ± 0.5 kcal/mol, energy change -14.4 ± 0.5 kcal/mol  (addition)
* O=C=CC[C@H]1C[C@@H]1[C@H]1C=CCO1, barrier 66.3 ± 0.5 kcal/mol, energy change -5.3 ± 0.5 kcal/mol  (addition)
* O=C=CCC1(C2C=CCO2)CC1, barrier 69.4 ± 0.5 kcal/mol, energy change -6.1 ± 0.5 kcal/mol  (addition)
CC=C=O.c1ccoc1
* C/C=C1/O[C@H]2C=C[C@@H]1O2, barrier 23.3 ± 0.4 kcal/mol, energy change 2.4 ± 0.4 kcal/mol  ([4+2] cycloaddition)
* C[C@H]1C(=O)[C@H]2C=C[C@@H]1O2, barrier 32.7 ± 0.4 kcal/mol, energy change -15.9 ± 0.4 kcal/mol  ([4+2] cycloaddition)
* C=CC(=O)C1C=COC1, barrier 44.5 ± 0.4 kcal/mol, energy change -9.6 ± 0.4 kcal/mol  (addition)
* C=CC(=O)C1CC=CO1, barrier 44.5 ± 0.4 kcal/mol, energy change -9.6 ± 0.4 kcal/mol  (addition)
* CCC(=O)c1ccco1, barrier 47.0 ± 0.4 kcal/mol, energy change -33.9 ± 0.4 kcal/mol  (addition)
* CC#COC1C=COC1, barrier 51.0 ± 0.4 kcal/mol, energy change 29.7 ± 0.4 kcal/mol  (addition)
* CC(=C=O)C1C=CCO1, barrier 52.3 ± 0.4 kcal/mol, energy change -4.3 ± 0.4 kcal/mol  (addition)